Isomers by computed energy, kcal/mol (gas phase, electronic energies; best shapes found; ±0.6 kcal/mol)

| isomer | energy |
|---|---|
| COC(=O)CC(C)OC(C)=O | 0 |
| CO/C(O)=C/C(C)OC(C)=O | 21 |
| C=C(O)OC(C)CC(=O)OC | 26 |

| isomer | energy |
|---|---|
| CCOC(O)=C=NCC=O | 0 |
| CCOC=C=[N+]([O-])CC=O | 42 |
| CCOC#CN(O)CC=O | 50 |